Isomers, calculated energies in eV (gas phase, no zero-point energy; best shapes found)

isomer,energy
C[C@]1(O[C@@H]2CS2)CCOC1=N,0.00
CC1(O/C=C/S)CCOC1=N,0.08 ± 0.03
CC1=C(NC(S)C=O)OCC1,0.08 ± 0.03
CC1(OCC=S)CCOC1=N,0.23 ± 0.03
CC(C#N)(CCO)O/C=C/S,0.45 ± 0.03

---

isomer,energy
NC1(F)CSC1=O,0.00
NC1(C(=O)F)CS1,0.04 ± 0.02
O[C@]12N[C@@]1(F)CS2,1.77 ± 0.02
NC(F)(C#[O+])C[S-],2.67 ± 0.09

---

isomer,energy
C=C(S)C1=NC1=O,0.00
CC(=S)C1=NC1=O,0.09 ± 0.02
SC1=C2N=C2OC1,2.85 ± 0.02

---

isomer,energy
C[C@H]1PC[C@@H](C)P1,0.00
CC1CPCCP1,0.04 ± 0.02
CC(P)CP1CC1,0.94 ± 0.02
C/C=P/CC(C)P,1.06 ± 0.02
C=CPCC(C)P,1.15 ± 0.02

---

isomer,energy
CCC1(N)NCC=C1N,0.00
CCC(=N)C(=N)CCN,0.29 ± 0.03
CCC(=N)/C(N)=C\CN,0.53 ± 0.03
CCC(=N)[C@H](N)[C@@H]1CN1,1.03 ± 0.03

---

isomer,energy
C/N=C(C)\C=N/CCC=O,0.00
C=NC1(C)C=NCCCO1,0.05 ± 0.03
C/N=C(C)/C=N\CCC=O,0.06 ± 0.03
C=COC(C)(CN=C)N=C,0.78 ± 0.03